Calculated relative energies of isomers, eV (gas phase, electronic energies; best shapes found; machine-learned potential, ±0.03 eV)

| isomer | energy |
|---|---|
| CP(C)C(Cl)C[O-] | 0.00 |
| CP(C)[C-](Cl)CO | 0.31 |
| [CH2-]P(C)C(Cl)CO | 0.33 |
| CP(C)OC[CH-]Cl | 0.52 |

| isomer | energy |
|---|---|
| CS(=O)C(Cl)C[O-] | 0.00 |
| C=S([O-])C(Cl)CO | 0.15 |
| C/S([O-])=C(/Cl)CO | 0.29 |
| C/S([O-])=C\COCl | 1.99 |

| isomer | energy |
|---|---|
| CCC(C)C1=NN=CNC1 | 0.00 |
| CCC(C)C1=CNCN=N1 | 0.35 |
| CC[C@@H](C)[C@]12CN1CN=N2 | 0.81 |
| C=C(/N=N/C=N)C(C)CC | 0.83 |
| CC[C@@H](C)[C@H]1N=N[C@H]2N[C@@H]12 | 0.96 |

| isomer | energy |
|---|---|
| CC1=C(C(C)Br)[SiH2]NC1 | 0.00 |
| CC1=C(C(C)Br)[SiH-][NH2+]C1 | 1.46 |
| C/C(=C\C(C)Br)CN=[SiH2] | 2.06 |

| isomer | energy |
|---|---|
| CC(O)/C(=N/S)NCF | 0.00 |
| CC/C(NCF)=[N+](/O)[S-] | 1.55 |
| C/C=C(/NCF)N(O)S | 2.09 |

| isomer | energy |
|---|---|
| C[C@@H](N)C1=C[C@](F)(Cl)O[C@@H]1C | 0.00 |
| C[C@@H](N)[C@]12C[C@H]1O[C@@](F)(Cl)C2 | 0.55 |
| C=C/C(=C\[C@](O)(F)Cl)[C@@H](C)N | 0.59 |